Loss of water, calculated barrier and reaction energy (gas phase, electronic energies; products apart; closed-shell steps only; machine-learned potential)

barrier, reaction energy in kcal/mol
- CN/C(N)=C\CO → C=C/C(N)=N/C.O: 30 ± 1, 2 ± 1
- ON1COCC1=C=S → O.S=C=C1COC=N1: 37 ± 2, -40 ± 1
- CN[C@@H](O)[C@H](C)/C(C)=C/CO → C/N=C/C(C)/C(C)=C/CO.O: 51 ± 1, 9 ± 1
- C[BH2-]OC(=[OH+])CCO → C[BH2-]OC1=[O+]CC1.O: 61 ± 1, 29 ± 1
- CC(O)(/C=N/N)NCO → CC(/C=N/N)=N\CO.O: 63 ± 1, 13 ± 1
- CN(S)P(O)CN → CN(S)/P=C/N.O: 71 ± 1, 34 ± 1
- CC1=CC(CCO)C1 → C=CC1C=C(C)C1.O: 72 ± 1, 11 ± 1
- CCC1=CC(CCO)C1 → C=CC1C=C(CC)C1.O: 72 ± 1, 11 ± 1
- N=CP[C@H]1C[C@@H](O)C1 → N=CPC1C=CC1.O: 76 ± 1, 18 ± 1
- C=C(CN)CC(O)Cl → C=C(/C=C/Cl)CN.O: 77 ± 1, 14 ± 1